Loss of acetaldehyde, calculated barrier (gas phase, electronic energies; closed-shell steps only; machine-learned potential)

(barrier; kJ/mol)
CC(O)SC(O)=C=O | CC=O.O=CC(O)=S | 142 ± 2
CC(O)OOC(=S)C(=O)Cl | CC=O.O=C(Cl)C(=S)OO | 194 ± 3
C#CC(Cl)OCC | C=C=CCl.CC=O | 207 ± 2
C#CC1(OCC)CN1O | C=C=C1CN1O.CC=O | 234 ± 3
CCOCC(=O)C(C)C | C=C(O)C(C)C.CC=O | 250 ± 2
C=CC(C)OC(C)=O | C=CC(C)=O.CC=O | 298 ± 1
CCC(N)(C(C)=O)C(C)C | CC=O.CCC(N)=C(C)C | 303 ± 3
C=CC(OC(C)=O)C(F)(F)F | C=CC(=O)C(F)(F)F.CC=O | 312 ± 3
CS[C@@H](CN)C[C@H](C)O | CC=O.CSC(C)CN | 390 ± 3
C[C@@H](O)C[C@](C)(O)CCO | CC(C)(O)CCO.CC=O | 408 ± 2